Calculated reactions (gas phase, electronic energies; products apart; ±0.6 kcal/mol)

O=[C:1]1C(F)(F)C[CH:3]([Cl:4])[O:2]1 → O=[C:1](C(F)(F)C[CH:3]=[O:2])[Cl:4] (rearrangement): broken C1-O2, C3-Cl4; formed C1-Cl4; barrier 44.5 kcal/mol; ΔE 10.7 kcal/mol

O=C1O[CH:1]([Cl:2])[CH2:3]C1(F)F → O=C1O[CH:1]=[CH:3]C1(F)F.[ClH:2] (loss of hydrogen chloride): broken C1-Cl2, C3-H4; formed Cl2-H4; barrier 55.8 kcal/mol; ΔE 19.8 kcal/mol

O=C1OC(Cl)[CH2:1][C:2]1(F)[F:3] → O=C1OC(Cl)[CH:1]=[C:2]1F.[FH:3] (loss of hydrogen fluoride): broken C1-H4, C2-F3; formed F3-H4; barrier 68.5 kcal/mol; ΔE 15.1 kcal/mol

O=[C:1]1C(F)(F)C[CH:3](Cl)[O:2]1 → O=[CH:1]C(F)(F)C[C:3](Cl)=[O:2] (rearrangement): broken C1-O2, C3-H4; formed C1-H4; barrier 77.1 kcal/mol; ΔE 10.2 kcal/mol

O=C1C(F)(F)[CH2:3][CH:2](Cl)[O:1]1 → O=C(C(F)(F)/[CH:3]=[CH:2]/Cl)[OH:1] (rearrangement): broken O1-C2, C3-H4; formed O1-H4; barrier 81.5 kcal/mol; ΔE 8.6 kcal/mol

O=C1OC(Cl)[CH2:1][C:2]1(F)[F:3] → O=C1O[C@H](Cl)[C@@H:1]([F:3])[C@H:2]1F (rearrangement): broken C1-H4, C2-F3; formed C1-F3, C2-H4; barrier 101.2 kcal/mol; ΔE 8.0 kcal/mol

---

C#C[C:1]12C[CH2:4][BH-:3]1[NH2+:2]2 → C#C[C:1]1([BH:3][NH2:2])C[CH2:4]1 (rearrangement): broken C1-N2, B3-C4; formed C1-C4; barrier 33.1 kcal/mol; ΔE -35.0 kcal/mol

C#C[C:1]12[NH2+][BH-:2]1C[CH2:3]2 → C#C[C:1]1=[CH:3]C[BH2-:2][NH2+]1 (rearrangement): broken C1-B2, C3-H4; formed B2-H4; barrier 48.8 kcal/mol; ΔE -13.0 kcal/mol

C(#[CH:1])[C:2]12CC[BH-:4]1[NH2+:3]2 → C(=[CH2:1])=[C:2]1CC[BH:4][NH:3]1 (rearrangement): broken C2-B4, N3-H5; formed C1-H5; barrier 52.4 kcal/mol; ΔE -48.5 kcal/mol

C#C[C:1]12CC[BH-:3]1[NH2+:2]2 → C#C[CH:1]1CC[BH:3][NH:2]1 (rearrangement): broken C1-B3, N2-H4; formed C1-H4; barrier 57.0 kcal/mol; ΔE -43.8 kcal/mol